Loss of chloride: 6 computed examples (gas phase, electronic energies; relative to separate molecules; products in contact; closed-shell steps only; from a machine-learned potential)

reaction energy in kJ/mol
CC(C)=NCBr.O=C=NC(O)Cl | CC(C)=[NH+]CBr.O=C=NC=O.[Cl-] | -56 ± 4
CN[C@@H]1N[C@@H](Cl)O1 | CN/C=[NH+]\C=O.[Cl-] | -102 ± 2
O=C(/C=C(\[O-])CCCl)CC(F)(F)F | C=C/C(O)=C/C(=O)CC(F)(F)F.[Cl-] | 50 ± 4
O=C(/C=C(\[O-])CCCl)CC(F)(F)F | C=CC(=O)CC(=O)CC(F)(F)F.[Cl-] | 37 ± 4
CC[C@@H](O)[C@H](CCl)OP | CC[C@@H](O)[C@H](C)[O+]=P.[Cl-] | 246 ± 9
C[C@@H]1ON(S)CC[C@@H]1Cl | CC1C=CC[NH+](S)O1.[Cl-] | 195 ± 3